Calculated relative energies of isomers, eV (gas phase, no zero-point energy; best shapes found; ±0.02 eV)

C=N/C(Cl)=C/C(C)C  0.00
C=N/C(Cl)=C\C(C)C  0.01
CC(C)C1CN=C1Cl  0.10
CC(C)[C@]12CN1[C@@H]2Cl  1.09

---

CC[Si]1(C)CCCC1  0.00
CCC/C=[Si](/C)CC  1.85
C/C=[Si](/C)CCCC  1.88